Lowest calculated barriers found (gas phase, no zero-point energy; reactants and products apart; closed-shell steps only; machine-learned potential)

reaction, reaction energy, barrier (kJ/mol)
OC1(C=S)CON1>>O=C1CONC1S  -95 ± 2  113 ± 2
OC1(C=S)CON1>>O=C1NOCC1S  -145 ± 2  121 ± 2
CCC1=COC1(C)O>>CC/C(C=O)=C(/C)O  -94 ± 1  74 ± 1
CCC1=COC1(C)O>>C#CCC.CC(=O)O  -10 ± 1  283 ± 2
C=C1OC2=CC1SCS2>>C=C1C=CC(=S)O1.C=S  -43 ± 3  39 ± 3
C=C1OC2=CC1SCS2>>C=C1[C@H]2C(=O)SCS[C@@H]12  -83 ± 3  227 ± 3
C=C1OC2=CC1SCS2>>Cc1ccc(SC=S)o1  -165 ± 3  229 ± 3
CC#CNC#N.CCSC(N)=S>>CC#CN=C=NC(N)(S)SCC  31 ± 4  106 ± 4
CC#CNC#N.CCSC(N)=S>>CC#CN/C=N/SC(=N)SCC  18 ± 4  223 ± 4
CC/C=C(\C)NC(C)F>>C/C=N/C(C)=C/CC.F  60 ± 3  182 ± 3
CC/C=C(\C)NC(C)F>>C/C=N\C(C)=C\CC.F  71 ± 3  185 ± 3
CC/C=C(\C)NC(C)F>>CCC/C(C)=N/C(C)F  -3 ± 3  269 ± 3
CC#C[SiH2]C.CNN(C)CS>>CNN(C)CS/C(C)=C/[SiH2]C  -100 ± 3  225 ± 3
CC#C[SiH2]C.CNN(C)CS>>CNN(C)CS/C=C(\C)[SiH2]C  -110 ± 3  269 ± 9